[1,2] hydrogen shift, calculated reaction energy and barrier (gas phase, no zero-point energy; closed-shell steps only; machine-learned potential)

reaction energy, barrier in eV
- C/C(=N/O)C(C)(C)O → C/C(=[NH+]/[O-])C(C)(C)O: 0.29 ± 0.02, 2.42 ± 0.02
- CSC1OC=CO1 → CSC1O[C]CO1: 1.53 ± 0.02, 2.59 ± 0.02
- C/C([SiH3])=N\CC=O → C/C([SiH3])=[NH+]\C=C/[O-]: 0.13 ± 0.02, 2.64 ± 0.02
- C[C@]1(N)CC(=O)N(O)[C@H]1S → CC1(N)CC(=O)[NH+]([O-])C1S: 1.35 ± 0.03, 2.65 ± 0.03
- C=C1CN=CC1=N → C=C1C=[NH+][CH-]C1=N: 0.89 ± 0.09, 2.74 ± 0.02
- COC/N=C(/C)C(C)=O → CO/C=[NH+]/C(C)=C(/C)[O-]: 0.51 ± 0.03, 2.79 ± 0.03
- C=C=C1N=CC(C)B1C → C=C=C1N[C]C(C)B1C: 1.49 ± 0.03, 3.47 ± 0.03
- CC(=O)CN(C)C[SiH3] → [CH2-][NH+](C[SiH3])CC(C)=O: 2.48 ± 0.02, 3.48 ± 0.02
- C=C1CN=CC1=N → C=C1CN[C]C1=N: 1.45 ± 0.02, 3.50 ± 0.02
- CC(=N)/C(F)=C1\CN1 → C/C([NH-])=C(\F)C1C=[NH+]1: 1.76 ± 0.09, 3.85 ± 0.03
- CC(CCO)OC(=O)Cc1cccs1 → CC(CCO)OC(=O)Cc1cc[c-][sH+]1: 3.46 ± 0.04, 3.88 ± 0.04
- CCCCC(=S)SC → [CH2-][SH+]C(=S)CCCC: 2.84 ± 0.02, 4.19 ± 0.03